[4+2] cycloaddition: 25 computed examples (gas phase, electronic energies; relative to separate molecules; from a machine-learned potential)

(barrier, reaction energy; kJ/mol)
C=CC=C.CC#C/C=C\C=O>>C=C[C@H]1CC(C)=C=C[C@@H]1C=O  113 ± 2  -46 ± 2
C=CC=C.CO/C=C/C=O>>CO[C@H]1CC=CC[C@@H]1C=O  98 ± 2  -147 ± 2
C=COC.NCc1ccncc1>>CO[C@H]1C[C@@H]2C=C(CN)[C@H]1C=N2  138 ± 4  -17 ± 4
C=C/C=C/OC.O=C/C=C\Br>>CO[C@H]1C=CC[C@@H](C=O)[C@H]1Br  89 ± 3  -167 ± 3
C1=CCC=C1.C=CC/C=C/C=O>>O=C/C=C/C[C@H]1C[C@H]2C=C[C@@H]1C2  102 ± 2  -120 ± 2
C#N.CC(=O)/C=C/C=O>>CC(=O)C1C=COC=N1  121 ± 3  -62 ± 3
C#CC/C=C/C=O.C#[N+][O-]>>C#CCC1C=COC=[N+]1[O-]  141 ± 3  -102 ± 3
C=CC(=C)OC.O=C/C=C\C=O>>COC1=CCC(/C=C\C=O)OC1  118 ± 2  -104 ± 2
C=CC/C=C/C=O.c1ccncc1>>C=CC[C@H]1C=CO[C@@H]2C=CN=C[C@@H]21  177 ± 4  +26 ± 4
C1=CCC=C1.O=C/C=C/c1ccco1>>O=C[C@H]1[C@H](c2ccco2)[C@H]2C=C[C@@H]1C2  64 ± 2  -89 ± 2
O=C/C=C/C1CC1.c1ccncc1>>O=C[C@H]1[C@H]2C=C[C@H](N=C2)[C@@H]1C1CC1  127 ± 4  -5 ± 4
C=C(C)CS.N=C(N)C=C=O>>CC1(CS)CNC(N)=CC1=O  131 ± 3  -183 ± 3
C=CC(=C)C.NC/C=C/C=O>>CC1=CC[C@H](C=O)[C@@H](CN)C1  79 ± 3  -169 ± 3
CC(=O)CCN.c1ccncc1>>C[C@]1(CCN)O[C@@H]2C=C[C@H]1C=N2  183 ± 4  +87 ± 4
C=CC(=C)OC.N/C=C/C=O>>COC1=CC[C@H](N)[C@@H](C=O)C1  116 ± 3  -137 ± 3
C=C/C=C/OC.O=C/C=C/Cl>>CO[C@H]1C=CC[C@H](Cl)[C@H]1C=O  71 ± 3  -164 ± 3
O=C/C=C/CCl.c1ccoc1>>ClC[C@H]1C=CO[C@@H]2OC=C[C@@H]21  125 ± 3  -51 ± 3
O=C/C=C/C(F)(F)F.c1cc[nH]c1>>FC(F)(F)[C@H]1C=CO[C@H]2NC=C[C@@H]12  99 ± 4  -39 ± 4
C1=CCC=C1.O=C/C=C\Cl>>O=C[C@H]1[C@@H](Cl)[C@@H]2C=C[C@H]1C2  71 ± 3  -118 ± 3
C=CN(C)C.O=C/C=C\Br>>CN(C)[C@H]1COC=C[C@@H]1Br  141 ± 3  -109 ± 3
Nc1ccccc1.O=C/C=C\c1ccncc1>>NC1=C[C@H]2C=C[C@@H]1[C@@H](C=O)[C@H]2c1ccncc1  143 ± 5  +9 ± 5
C=C/C=C\OC.NC(=O)/C=C/C=O>>C=C[C@H]1[C@@H](OC)OC=C[C@H]1C(N)=O  87 ± 4  -123 ± 4
C#CCN.c1ccncc1>>NCC1=C[C@H]2C=C[C@@H]1N=C2  140 ± 3  -58 ± 3
O=C/C=C/CO.c1ccoc1>>O=C[C@H]1[C@H](CO)[C@@H]2C=C[C@H]1O2  84 ± 2  -44 ± 2
C=CC(=C)OC.O=C/C=C/CF>>C=C(OC)[C@H]1COC=C[C@H]1CF  107 ± 4  -108 ± 4